Easiest reactions found, calculated (electronic energies, gas phase; products apart; closed-shell steps only)

reactant: C[C@@H](CCl)[C@]1(C)CN1
product: [CH2-]/[NH+]=C(/C)C(C)CCl
barrier: 50 ± 1 kcal/mol
reaction energy: +24 ± 1 kcal/mol

reactant: C[C@@H](CCl)[C@]1(C)CN1
product: C=C(C)C1(C)CN1.Cl
barrier: 59 ± 1 kcal/mol
reaction energy: +17 ± 1 kcal/mol

reactant: C[C@@H](CCl)[C@]1(C)CN1
product: C=C(CN)C(C)CCl
barrier: 68 ± 1 kcal/mol
reaction energy: -8 ± 1 kcal/mol

reactant: C[C@@H](CCl)[C@]1(C)CN1
product: C/C(CN)=C(\C)CCl
barrier: 71 ± 1 kcal/mol
reaction energy: -8 ± 1 kcal/mol

reactant: C[C@@H](CCl)[C@]1(C)CN1
product: CC1=NC1.CCCCl
barrier: 105 ± 1 kcal/mol
reaction energy: +28 ± 1 kcal/mol

---

reactant: C[C@@H]1NO[C@H](C)N1S
product: C=CNOC(C)NS
barrier: 75 ± 1 kcal/mol
reaction energy: +14 ± 1 kcal/mol

---

reactant: B[C@@H](C)C=C=C=C(C)[C@H]1NO1
product: BC(C)C=C=C=C(C)C(N)=O
barrier: 41 ± 2 kcal/mol
reaction energy: -73 ± 1 kcal/mol

reactant: B[C@@H](C)C=C=C=C(C)[C@H]1NO1
product: BC(C)/C=C(\C#CC)OC=N
barrier: 41 ± 1 kcal/mol
reaction energy: -52 ± 1 kcal/mol

---

reactant: C1=N[C@@H]2C[C@H](C1)O2
product: C=C/N=C\CC=O
barrier: 49 ± 1 kcal/mol
reaction energy: +1 ± 1 kcal/mol

reactant: C1=N[C@@H]2C[C@H](C1)O2
product: C=CC/C=N\C=O
barrier: 55 ± 1 kcal/mol
reaction energy: -6 ± 1 kcal/mol

reactant: C1=N[C@@H]2C[C@H](C1)O2
product: OC1C=CN=CC1
barrier: 62 ± 1 kcal/mol
reaction energy: -13 ± 1 kcal/mol